Addition, calculated (electronic energies, gas phase; relative to separate molecules; closed-shell steps only)

barrier, reaction energy in kcal/mol
N#C/C=C\CF.NO>>N=C=CC(CF)NO  48.5 ± 0.6  4.4 ± 0.6
CC(=O)N/C=C\C#N.[SiH4]>>CC(N/C=C\C#N)O[SiH3]  38.8 ± 0.7  -25.1 ± 0.6
N#C/C=C/O.c1cc[nH]c1>>N#C[C@@H](C=O)[C@H]1CC=CN1  25.9 ± 0.7  -4.2 ± 0.7
C=CC/C=C\C#N.O=[O+][O-]>>C=C(C/C=C\C#N)OOO  31.2 ± 2.1  -47.8 ± 0.7
C#N.C/C=C\C#N>>C=CC(C#N)C=N  39.2 ± 0.5  -2.6 ± 0.5
CN.N#C/C=C\CF>>CNC(C#N)CCF  44.5 ± 0.6  -20.6 ± 0.6
C=COC(=S)Cl.CC#CCC>>CC=C=C(C)C(C)OC(=S)Cl  37.6 ± 0.8  -28.6 ± 0.8
C/C(C=O)=C\Cl.C/C(S)=N\CO>>C/C(=N\CO)S[C@@H](Cl)[C@H](C)C=O  50.0 ± 2.2  -17.1 ± 0.8
CS(=O)(=O)/C=C/C#N.F>>CS(=O)(=O)/C=C/C(=N)F  50.4 ± 0.6  -5.3 ± 0.6
CNC.N#C/C=C\[SiH3]>>CN(C)C(=N)/C=C\[SiH3]  43.1 ± 0.6  -14.9 ± 0.6
CS.N#C/C=C/[SiH3]>>CSC([SiH3])CC#N  47.4 ± 0.5  -21.7 ± 0.5
C#C/C=C\C#N.Cl>>C#C/C=C\C=N/Cl  86.3 ± 0.5  19.9 ± 0.5
C#N.CN(C)/C=C/C#N>>CN(C)C(C#N)CC#N  31.7 ± 0.6  -17.3 ± 0.6
C=CC/C=C/C#N.O>>C=CCCC(O)C#N  65.1 ± 0.6  -9.9 ± 0.6
CC/C=C\C#N.F>>CCC(F)CC#N  45.4 ± 0.5  -13.1 ± 0.5